Calculated start, saddle point and product (gas phase, electronic energies; ±0.6 kcal/mol)

CC(=C1CC(C)C1)C(Cl)CF → CC(/C=C/F)=C1CC(C)C1.Cl (loss of hydrogen chloride)

Start (Å)
C 1.38 -1.91 1.20
C 0.17 -1.21 0.64
C 0.27 -0.02 0.06
C 1.47 0.90 -0.13
C 0.49 2.02 -0.56
C 0.82 2.78 -1.83
C -0.65 0.98 -0.63
C -1.11 -1.99 0.76
Cl -1.12 -3.31 -0.49
C -2.39 -1.21 0.64
F -3.45 -2.01 1.00
H 1.53 -2.87 0.69
H 1.25 -2.12 2.26
H 2.28 -1.32 1.07
H 2.09 1.09 0.74
H 2.11 0.57 -0.95
H 0.33 2.71 0.27
H 1.73 3.37 -1.71
H 0.01 3.46 -2.09
H 0.96 2.09 -2.66
H -1.58 1.24 -0.13
H -0.87 0.68 -1.65
H -1.13 -2.53 1.71
H -2.36 -0.36 1.33
H -2.56 -0.86 -0.38

Saddle point (Å), 51.6 kcal/mol above the start
C 1.26 -1.98 1.16
C 0.09 -1.17 0.71
C 0.25 0.04 0.10
C 1.49 0.87 -0.12
C 0.56 2.11 -0.23
C 0.83 3.11 -1.33
C -0.64 1.15 -0.39
C -1.20 -1.71 0.91
Cl -0.84 -3.62 -1.16
C -2.37 -1.44 0.16
F -3.54 -1.84 0.76
H 1.37 -2.83 0.49
H 1.10 -2.37 2.17
H 2.18 -1.40 1.16
H 2.26 0.85 0.65
H 1.94 0.63 -1.09
H 0.50 2.61 0.74
H 1.77 3.63 -1.17
H 0.04 3.86 -1.39
H 0.89 2.61 -2.30
H -1.55 1.35 0.17
H -0.89 1.00 -1.45
H -1.30 -2.53 1.62
H -2.50 -0.49 -0.35
H -2.05 -2.26 -0.66

Product (Å), 11.6 kcal/mol from the start
C 1.14 -1.99 1.17
C 0.00 -1.11 0.73
C 0.21 0.08 0.15
C 1.46 0.89 -0.11
C 0.56 2.15 -0.14
C 0.80 3.16 -1.24
C -0.68 1.23 -0.25
C -1.34 -1.64 0.99
Cl -0.48 -3.72 -1.91
C -2.43 -1.35 0.26
F -3.63 -1.86 0.59
H 1.15 -2.93 0.61
H 1.04 -2.24 2.23
H 2.10 -1.50 1.02
H 2.26 0.85 0.63
H 1.89 0.68 -1.10
H 0.58 2.63 0.84
H 1.77 3.65 -1.13
H 0.03 3.94 -1.23
H 0.77 2.68 -2.22
H -1.54 1.44 0.39
H -1.02 1.15 -1.29
H -1.47 -2.32 1.82
H -2.47 -0.73 -0.62
H -1.04 -3.00 -1.01

Changing bonds at start, saddle and product (Å; atoms numbered as listed): C8-Cl9 1.81, 2.85, 3.67; C10-H25 1.09, 1.20, 2.50; Cl9-H25 2.84, 1.89, 1.28


CN[C@@]12CN=C[C@]1(N)O2 → C/N=C1\CN=CC1(N)O

Start (Å)
C 0.90 2.35 0.14
N 1.11 0.90 0.19
C -0.03 0.16 -0.13
C -0.54 0.03 -1.55
N -1.18 -1.30 -1.65
C -1.08 -1.89 -0.52
C -0.39 -1.09 0.54
N 0.34 -1.62 1.64
O -1.14 0.09 0.83
H 0.58 2.63 -0.86
H 0.14 2.69 0.85
H 1.84 2.85 0.36
H 1.44 0.61 1.10
H 0.27 0.09 -2.27
H -1.28 0.79 -1.80
H -1.47 -2.89 -0.38
H -0.29 -1.86 2.40
H 0.85 -2.44 1.38

Saddle point (Å), 16.8 kcal/mol above the start
C 0.73 2.47 -0.02
N 0.51 1.15 0.54
C 0.02 0.13 -0.07
C -0.38 0.04 -1.50
N -1.11 -1.24 -1.61
C -1.08 -1.83 -0.48
C -0.41 -1.12 0.69
N 0.78 -1.86 1.14
O -1.24 -0.68 1.63
H 0.95 2.38 -1.08
H -0.17 3.08 0.11
H 1.56 2.94 0.48
H 0.55 1.04 1.55
H 0.49 0.03 -2.16
H -1.03 0.86 -1.81
H -1.58 -2.78 -0.35
H 0.89 -1.64 2.12
H 0.59 -2.86 1.10

Product (Å), -16.5 kcal/mol from the start
C 0.73 2.47 -0.11
N 0.44 1.23 0.59
C 0.02 0.24 -0.07
C -0.32 0.04 -1.53
N -1.03 -1.24 -1.60
C -1.02 -1.80 -0.46
C -0.31 -1.06 0.65
N 0.92 -1.72 0.99
O -1.20 -0.85 1.73
H 0.67 2.39 -1.19
H 0.03 3.24 0.23
H 1.73 2.80 0.17
H -0.91 -0.04 2.16
H 0.57 -0.01 -2.16
H -0.96 0.83 -1.93
H -1.50 -2.76 -0.30
H 1.49 -1.10 1.56
H 0.72 -2.55 1.53

Changing bonds at start, saddle and product (Å; atoms numbered as listed): N2-H13 1.01, 1.02, 2.42; C3-O9 1.47, 2.27, 2.43; O9-H13 2.65, 2.48, 0.96


CC1NCN1CO → C=O.CC1NCN1 (loss of formaldehyde)

Start (Å)
C -1.30 0.17 -1.49
C -0.26 -0.47 -0.61
N 1.07 -0.74 -1.21
C 1.65 -0.20 0.04
N 0.36 0.40 0.42
C -0.07 0.22 1.78
O -1.32 0.82 1.99
H -0.91 1.10 -1.91
H -1.57 -0.50 -2.30
H -2.19 0.39 -0.91
H -0.65 -1.39 -0.16
H 1.22 -0.07 -1.95
H 1.95 -1.01 0.70
H 2.47 0.51 -0.08
H -0.21 -0.83 2.05
H 0.70 0.65 2.43
H -1.26 1.71 1.63

Saddle point (Å), 43.0 kcal/mol above the start
C -1.29 0.20 -1.46
C -0.28 -0.52 -0.61
N 1.10 -0.59 -1.13
C 1.57 0.16 0.05
N 0.19 0.27 0.57
C -0.25 -0.07 2.00
O -1.00 1.03 2.21
H -0.92 1.19 -1.74
H -1.48 -0.37 -2.37
H -2.23 0.32 -0.92
H -0.65 -1.50 -0.30
H 1.20 -0.06 -1.98
H 2.21 -0.43 0.70
H 2.03 1.13 -0.15
H -0.78 -1.04 1.99
H 0.67 -0.17 2.61
H -0.41 1.22 0.95

Product (Å), 17.9 kcal/mol from the start
C -1.10 0.41 -1.60
C -0.21 -0.48 -0.76
N 1.15 -0.70 -1.29
C 1.64 0.29 -0.30
N 0.37 0.16 0.44
C -0.74 -0.34 2.98
O -1.50 0.60 3.08
H -0.59 1.35 -1.83
H -1.36 -0.08 -2.53
H -2.02 0.64 -1.07
H -0.73 -1.41 -0.53
H 1.26 -0.40 -2.25
H 2.52 -0.03 0.25
H 1.82 1.29 -0.72
H -1.05 -1.29 2.53
H 0.29 -0.29 3.35
H -0.06 1.05 0.67

Changing bonds at start, saddle and product (Å; atoms numbered as listed): N5-C6 1.44, 1.53, 2.81; O7-H17 0.96, 1.41, 2.85; N5-H17 2.40, 1.18, 1.01